Isomers by computed energy, kcal/mol (gas phase, no zero-point energy; best shapes found; from a machine-learned potential, ±0.5 kcal/mol)

isomer,energy
C=C(N)/C=C/C(C)Br,0.0
C/C(N)=C\C(C)=C\Br,1.7
C=CC(Br)/C=C(\C)N,4.3
C=C(N)[C@H]1[C@H](C)[C@@H]1Br,11.4

---

isomer,energy
CCS/C(S)=N/N,0.0
CCSC(S)N=N,12.2
CCS/C=N/NS,16.5
CCSC([S-])[NH+]=N,29.8
CC[SH+]C([S-])N=N,44.4